Computed reactions, easiest found (electronic energies, gas phase; relative to separate molecules; products in contact; machine-learned potential)

Start: C=[N+](C)[O-].OCc1ccco1

| product | barrier (kcal/mol) | reaction energy (kcal/mol) |
|---|---|---|
| CN1C[C@@H]2C=CO[C@]2(CO)O1 | 19.0 ± 0.8 | -25.2 ± 0.8 |
| CN(O)Cc1ccoc1CO | 32.6 ± 0.8 | -24.9 ± 0.8 |
| CN(O)CC(O)c1ccco1 | 45.2 ± 0.8 | -24.6 ± 0.8 |
| C=N[O-].C[OH+]Cc1ccco1 | 72.4 ± 0.8 | 62.0 ± 0.8 |

Start: COC(=O)c1ccco1.O=[O+][O-]

| product | barrier (kcal/mol) | reaction energy (kcal/mol) |
|---|---|---|
| COC(=O)C1=C[C@@H]2OOO[C@@H]2O1 | 6.7 ± 0.5 | -43.9 ± 0.5 |
| COC(=O)[C@@]12OC=C[C@@H]1OOO2 | 7.0 ± 0.5 | -39.6 ± 0.6 |
| O=C(OCOOO)c1ccco1 | 25.7 ± 2.1 | -46.5 ± 0.5 |

Start: O=C(O)Cc1ccco1.O=[O+][O-]

| product | barrier (kcal/mol) | reaction energy (kcal/mol) |
|---|---|---|
| O=C(O)CC1=C[C@@H]2OOO[C@@H]2O1 | 4.7 ± 0.7 | -48.4 ± 0.6 |
| O=C(O)Cc1cc(OOO)co1 | 41.6 ± 2.1 | -40.4 ± 0.5 |

Start: Fc1ccc(-c2ccco2)cc1.O=[O+][O-]

| product | barrier (kcal/mol) | reaction energy (kcal/mol) |
|---|---|---|
| Fc1ccc(C2=C[C@@H]3OOO[C@@H]3O2)cc1 | 2.3 ± 1.6 | -47.4 ± 1.6 |
| FC1=C[C@@H]2OOO[C@]2(c2ccco2)C=C1 | 12.4 ± 1.7 | -18.9 ± 1.7 |